Calculated relative energies of isomers, kcal/mol (electronic energies, gas phase; best shapes found; ±0.7 kcal/mol)

CCC#CC(OC)C(=O)S < CCC#CC(OC)C(O)=S < CCC1=C=C(OC)C(S)O1
0, 3, 24

---

C=C1C(F)=NC(C)/C1=C(\O)F < C/C=N/C(F)CC#CC(=O)F < C/C=N/C(C)(F)C#CC(=O)F < C/C=N/C1(F)C/C1=C/C(=O)F < C/C=N/C1(F)CC1=C=C(O)F < C/C=[NH+]/C1(F)CC1=C=C([O-])F
0, 20, 22, 23, 65, 82

---

COC1CC=C(C)B1C < C[OH+][B-]1(C)C=CC=C1C < C/[O+]=C1/CCC(C)=[B-]1C < C[BH-]1C(C)=CC=C[O+]1C
0, 8, 10, 14

---

CNC(S)N(C)[SiH2]NC=O < CNC(SC=O)N(C)[SiH2]N < CN[C@@H]1S[C@H](O)N[SiH2]N1C < CNC(S)N(C)[SiH2]/N=C\O
0, 6, 12, 16